Calculated relative energies of isomers, kcal/mol (gas phase, electronic energies; best shapes found; from a machine-learned potential)

| isomer | energy |
|---|---|
| CC/C(C)=C1/CCCC1=O | 0.0 |
| C=C(C)C1(C)CCCC1=O | 3.1 ± 0.4 |
| C=C(C)C1=C(OC)CCC1 | 23.5 ± 0.4 |
| C=C(C)C1CCC/C1=[O+]/[CH2-] | 73.6 ± 0.4 |

| isomer | energy |
|---|---|
| O/N=C1/C=CNOC1 | 0.0 |
| [O-]NC1=CC=[NH+]OC1 | 10.0 ± 0.6 |
| ONC1=C=CNOC1 | 50.7 ± 0.6 |

| isomer | energy |
|---|---|
| NC[C@H](O)[C@@](O)(C=S)NO | 0.0 |
| NC[C@@H]1OSC[C@@]1(O)NO | 3.0 ± 0.7 |
| NC[C@H](O)[C@@](O)(C[S-])[NH+]=O | 32.5 ± 2.1 |

| isomer | energy |
|---|---|
| [BH3-]C1=[NH+]COC1 | 0.0 |
| [BH3-][N+]#CCOC | 4.2 ± 0.4 |
| COCC1=[NH+][BH2-]1 | 10.4 ± 0.4 |

| isomer | energy |
|---|---|
| CC1(C)CCCC(C)(SN)S1 | 0.0 |
| C[C@H]1CCC[C@](C)(SN)SC1 | 6.7 ± 0.8 |
| CC(C)=CCCC(C)(S)SN | 20.6 ± 0.8 |
| C=C(CCCC(C)(C)S)SN | 22.1 ± 0.8 |
| C=C(C)CCCC(C)(S)SN | 22.1 ± 0.8 |

| isomer | energy |
|---|---|
| O=C(F)OC(O)O | 0.0 |
| OC(O)C1(F)OO1 | 88.9 ± 0.5 |
| O=C(F)C(O)[OH+][O-] | 118.0 ± 0.5 |